Calculated relative energies of isomers, kcal/mol (gas phase, no zero-point energy; best shapes found; from a machine-learned potential, ±0.6 kcal/mol)

isomer,energy
C=NCNC(=N)SC,0.0
CN1CNC(=S)N1C,3.2
CSC1=NN(C)CN1,10.1
CSC1[N-]N(C)C=[NH+]1,30.7
[CH2-]/[NH+]=C(/N=N/C)SC,47.7
CSN1[C]NCN1C,49.6